Easiest reactions found, calculated (gas phase, no zero-point energy; products apart; ±0.7 kcal/mol)

{
  "reactant": "C=C(S)N(C)CC(C)CP",
  "reactions_kcal_mol": [
    {
      "product": "C=C([S-])[NH+](C)CC(C)CP",
      "barrier": 28.4,
      "reaction_energy": 9.2,
      "type": "[1,3] hydrogen shift"
    },
    {
      "product": "CC(=S)N(C)CC(C)CP",
      "barrier": 36.6,
      "reaction_energy": -19.8,
      "type": "[1,3] hydrogen shift"
    },
    {
      "product": "C/N=C(\\C)S.C=C(C)CP",
      "barrier": 54.3,
      "reaction_energy": 8.8
    },
    {
      "product": "CC/C(S)=N/CC(C)CP",
      "barrier": 80.5,
      "reaction_energy": -17.3,
      "type": "[1,3] shift of a group"
    }
  ]
}